Lowest calculated barriers found (gas phase, electronic energies; reactants and products apart; machine-learned potential)

# CCCC(=O)SC.CN
- CCCC(O)(NC)SC: barrier 155 ± 3 kJ/mol   energy change -3 ± 3 kJ/mol
- C=N.CCCC(O)SC: barrier 192 ± 3 kJ/mol   energy change 83 ± 3 kJ/mol

# CC1O/C1=C/N
- C/C=C1/OC1N: barrier 104 ± 9 kJ/mol   energy change -31 ± 2 kJ/mol

# C=P.CSC(=O)CC(F)(F)F
- CPO/C(=C\C(F)(F)F)SC: barrier 108 ± 3 kJ/mol   energy change -61 ± 3 kJ/mol
- CSCPC(=O)CC(F)(F)F: barrier 146 ± 3 kJ/mol   energy change -66 ± 3 kJ/mol
- C=PC(=O)CC(F)(F)F.CS: barrier 160 ± 4 kJ/mol   energy change 33 ± 3 kJ/mol
- CS/C(=C/C(F)(F)F)OCP: barrier 167 ± 3 kJ/mol   energy change 31 ± 3 kJ/mol
- C=PC(O)(CC(F)(F)F)SC: barrier 181 ± 3 kJ/mol   energy change -22 ± 3 kJ/mol
- C=POC(CC(F)(F)F)SC: barrier 185 ± 3 kJ/mol   energy change -76 ± 3 kJ/mol
- CPCSC(=O)CC(F)(F)F: barrier 289 ± 3 kJ/mol   energy change -120 ± 3 kJ/mol